Isomers, calculated energies in kJ/mol (electronic energies, gas phase; best shapes found; from a machine-learned potential)

isomer,energy
C=C1C=CC(=O)S1,0
C1=C[C@@]23CO[C@@]12S3,412 ± 2
C1C2=[S+][C-]3[C@H](O2)[C@H]13,482 ± 2

isomer,energy
C=C1CBCC(CF)C1=C=O,0
C=C(C)C1=C(CF)CBC1=O,12 ± 3
B/C=C(/CF)C(=C=O)C(=C)C,87 ± 3
C=C(C)C(=C=O)C1(CF)BC1,149 ± 3

isomer,energy
CN(S)C1=CO[SiH2]N=C1Cl,0
CN1SC(N[SiH2]Cl)=C1C=O,8 ± 3
CN=C=CO[SiH2]NC(=S)Cl,32 ± 3
CN1SC2(Cl)N[SiH2]OC=C12,52 ± 3
C/N=C1/C=[O+][SiH2]NC1([S-])Cl,166 ± 9

isomer,energy
CC(C)(C)C[O-],0
[CH2-]C(C)(C)CO,95 ± 1
CC(C)(C)[CH-]O,144 ± 1